Easiest reactions found, calculated (gas phase, electronic energies; relative to separate molecules; products apart, ions in contact; closed-shell steps only; machine-learned potential)

From CN[C@H]1CCCO[C@@]1(C)Br
  Br.C=C1OCCCC1NC   barrier 30.8 ± 0.7 kcal/mol   reaction energy 28.7 ± 0.7 kcal/mol  (loss of hydrogen bromide)
  CNC1=C(C)[OH+]CCC1.[Br-]   barrier 85.3 ± 0.7 kcal/mol   reaction energy 54.0 ± 0.7 kcal/mol  (loss of bromide)
  C=C(Br)C(CCCO)NC   barrier 85.6 ± 0.7 kcal/mol   reaction energy 20.9 ± 0.7 kcal/mol
  CN[C@@H](CCC=O)[C@H](C)Br   barrier 101.7 ± 2.1 kcal/mol   reaction energy 9.2 ± 0.7 kcal/mol
  C/N=C\CCCOC(C)Br   barrier 103.1 ± 0.7 kcal/mol   reaction energy 19.6 ± 0.7 kcal/mol
  CCCOC(C)(Br)/C=N\C   barrier 111.3 ± 0.7 kcal/mol   reaction energy 23.1 ± 0.7 kcal/mol

* * *

From CC(CC(=O)O)OC(=O)CCF
  C/C=C\C(=O)O.O=C(O)CCF   barrier 47.2 ± 0.8 kcal/mol   reaction energy 17.0 ± 0.8 kcal/mol
  C=CCC(=O)O.O=C(O)CCF   barrier 53.4 ± 0.8 kcal/mol   reaction energy 19.8 ± 0.8 kcal/mol
  C=CC(=O)OC(C)CC(=O)O.F   barrier 60.5 ± 0.8 kcal/mol   reaction energy 12.4 ± 0.8 kcal/mol  (loss of hydrogen fluoride)
  C/C=C/C(=O)O.O=C(O)CCF   barrier 64.0 ± 0.8 kcal/mol   reaction energy 15.3 ± 0.8 kcal/mol
  CC(C)OC(=O)CCF.O=C=O   barrier 77.7 ± 0.8 kcal/mol   reaction energy -5.5 ± 0.8 kcal/mol  (loss of carbon dioxide)
  CC(C=C(O)O)OC(=O)CCF   barrier 81.0 ± 0.8 kcal/mol   reaction energy 18.6 ± 0.8 kcal/mol  ([1,3] hydrogen shift)

* * *

From [OH2+]CCl
  C=[OH+].Cl   barrier 28.7 ± 0.2 kcal/mol   reaction energy 4.3 ± 0.2 kcal/mol  (loss of hydrogen chloride)
  [H][H].[OH+]=CCl   barrier 68.5 ± 0.2 kcal/mol   reaction energy 23.2 ± 0.2 kcal/mol  (loss of hydrogen)

* * *

From CC(Cc1ccc(F)cc1)OC(=O)CS
  C=CCc1ccc(F)cc1.O=C(O)CS   barrier 51.6 ± 1.1 kcal/mol   reaction energy 20.2 ± 1.1 kcal/mol

* * *

From C=C(C)CC(C)OC(=O)CS(C)=O
  C=C(C)CC(C)O/C([O-])=C\[S+](C)O   barrier 45.2 ± 0.9 kcal/mol   reaction energy 20.0 ± 0.9 kcal/mol  ([1,3] hydrogen shift)
  C=CCC(=C)C.CS(=O)CC(=O)O   barrier 52.8 ± 0.9 kcal/mol   reaction energy 18.1 ± 0.9 kcal/mol

* * *

From Cc1csc(=O)n1C.OC1=C(S)C1
  C[C@H]1[C@H]([C@]2(O)CC2=S)SC(=O)N1C   barrier 25.8 ± 0.9 kcal/mol   reaction energy -30.8 ± 0.9 kcal/mol  (addition)
  CN1C(=O)SC[C@]1(C)[C@@]1(O)CC1=S   barrier 26.0 ± 0.9 kcal/mol   reaction energy -31.6 ± 0.9 kcal/mol  (addition)
  CN1C(=O)SCC1(C)SC1=C(O)C1   barrier 28.1 ± 0.9 kcal/mol   reaction energy -16.8 ± 0.9 kcal/mol  (addition)

* * *

From COCC(C)OC(=O)CNC(C)=O
  C/C=C\OC.CC(=O)NCC(=O)O   barrier 52.8 ± 0.9 kcal/mol   reaction energy 14.7 ± 0.9 kcal/mol
  COCC(C)OC(=O)C/N=C(/C)O   barrier 53.1 ± 0.9 kcal/mol   reaction energy 13.4 ± 0.9 kcal/mol
  C/C=C/OC.CC(=O)NCC(=O)O   barrier 65.2 ± 0.9 kcal/mol   reaction energy 13.4 ± 0.9 kcal/mol
  C=CCOC.CC(=O)NCC(=O)O   barrier 67.9 ± 0.9 kcal/mol   reaction energy 19.5 ± 0.9 kcal/mol
  CC(=O)NC=C=O.COCC(C)O   barrier 78.8 ± 0.9 kcal/mol   reaction energy 43.5 ± 0.9 kcal/mol

* * *

From C=Cc1cn[nH]n1
  C=Cc1c[nH]nn1   barrier 53.7 ± 0.5 kcal/mol   reaction energy 3.9 ± 0.5 kcal/mol  ([1,5] hydrogen shift)
  C=Cc1cnn[nH]1   barrier 53.8 ± 0.5 kcal/mol   reaction energy 4.3 ± 0.5 kcal/mol  ([1,5] hydrogen shift)
  C1=NNN2CC=C12   barrier 71.3 ± 0.5 kcal/mol   reaction energy 64.0 ± 0.5 kcal/mol  (ring closure (ring of 4))

* * *

From C/C=C(/C)C(C)(S)CC
  C=C[C@H](C)[C@](C)(S)CC   barrier 57.6 ± 2.1 kcal/mol   reaction energy -1.4 ± 0.6 kcal/mol
  C/C=C(C)\C(C)=C\C.S   barrier 59.2 ± 2.1 kcal/mol   reaction energy 14.2 ± 0.7 kcal/mol  (loss of hydrogen sulfide)
  CC[C@]1(C)CC[C@]1(C)S   barrier 69.6 ± 2.1 kcal/mol   reaction energy -1.3 ± 0.6 kcal/mol
  C[C@H]1CC[C@@](C)(S)[C@H]1C   barrier 103.5 ± 0.6 kcal/mol   reaction energy -19.1 ± 0.6 kcal/mol

* * *

From NCC1C=C1Br.NNCC#CS
  NC[C@H]1C[C@]1(Br)C(=C=S)CNN   barrier 9.3 ± 0.8 kcal/mol   reaction energy -68.0 ± 0.8 kcal/mol  (addition)
  NC[C@H]1[C@@H](Br)[C@@H]1C(=C=S)CNN   barrier 13.6 ± 0.8 kcal/mol   reaction energy -65.5 ± 0.8 kcal/mol  (addition)
  NC[C@H]1[C@H](Br)[C@H]1C(S)=C=CNN   barrier 24.6 ± 0.9 kcal/mol   reaction energy -58.9 ± 0.8 kcal/mol  (addition)

* * *

From CSC1(P(C)Cl)NO1
  CSC(=O)NP(C)Cl   barrier 31.1 ± 2.1 kcal/mol   reaction energy -80.3 ± 0.6 kcal/mol
  C=PC1(SC)NO1.Cl   barrier 70.1 ± 0.6 kcal/mol   reaction energy 41.3 ± 0.6 kcal/mol  (loss of hydrogen chloride)
  CONC(=S)P(C)Cl   barrier 70.2 ± 0.6 kcal/mol   reaction energy -13.4 ± 0.6 kcal/mol

* * *

From CCC(C)OC(=O)CCCO
  CC[C@H](C)O[C@@]1(O)CCCO1   barrier 44.5 ± 0.4 kcal/mol   reaction energy 8.9 ± 0.4 kcal/mol
  C=CCC.O=C(O)CCCO   barrier 52.6 ± 0.5 kcal/mol   reaction energy 18.6 ± 0.4 kcal/mol
  C/C=C/C.O=C(O)CCCO   barrier 54.1 ± 0.4 kcal/mol   reaction energy 16.1 ± 0.5 kcal/mol
  C=CCC(=O)OC(C)CC.O   barrier 73.4 ± 0.4 kcal/mol   reaction energy 13.2 ± 0.4 kcal/mol  (loss of water)
  C=C(O)OC(C)CC.C=CO   barrier 77.2 ± 0.4 kcal/mol   reaction energy 46.3 ± 0.4 kcal/mol
  C=O.CCC(=O)OC(C)CC   barrier 97.2 ± 0.5 kcal/mol   reaction energy 19.1 ± 0.4 kcal/mol  (loss of formaldehyde)
  CC(=O)CCCO.CCC=O   barrier 98.2 ± 0.4 kcal/mol   reaction energy 25.2 ± 0.4 kcal/mol